Lowest calculated barriers found (gas phase, no zero-point energy; relative to separate molecules; products apart, ions in contact; closed-shell steps only; machine-learned potential)

reactant: O=CON1CN1.OC[C@@]12N[C@@H]1S2
product: O=C[O-].OCC1(N2CN2)[NH+]=CS1
barrier: 21.5 ± 0.9 kcal/mol
reaction energy: -61.6 ± 0.8 kcal/mol

reactant: CPC(N)S
product: CPC([NH3+])[S-]
barrier: 32.0 ± 0.3 kcal/mol
reaction energy: 21.3 ± 0.4 kcal/mol

reactant: CPC(N)S
product: CPC=N.S
barrier: 40.9 ± 0.4 kcal/mol
reaction energy: 19.7 ± 0.3 kcal/mol

reactant: CPC(N)S
product: C/P=C/N.S
barrier: 45.2 ± 0.4 kcal/mol
reaction energy: 16.6 ± 0.3 kcal/mol

reactant: CPC(N)S
product: CC(N)PS
barrier: 53.2 ± 0.4 kcal/mol
reaction energy: -11.0 ± 0.3 kcal/mol

reactant: CCC(S)SC.CCCOC=O
product: CCCO[C@@H](O)S[C@@H](CC)SC
barrier: 42.0 ± 0.8 kcal/mol
reaction energy: -0.6 ± 0.8 kcal/mol

reactant: CCC(S)SC.CCCOC=O
product: CCC.O=CO.[CH]SC(S)CC
barrier: 81.8 ± 0.9 kcal/mol
reaction energy: 62.0 ± 0.9 kcal/mol

reactant: CN1CCC1SN
product: CN1CC[CH-][S+]1N
barrier: 56.4 ± 2.1 kcal/mol
reaction energy: 28.8 ± 0.6 kcal/mol

reactant: CN1CCC1SN
product: C/N=C/SN.C=C
barrier: 63.5 ± 2.1 kcal/mol
reaction energy: 11.5 ± 0.5 kcal/mol

reactant: CN1CCC1SN
product: CN1CCC(N)S1
barrier: 72.8 ± 0.7 kcal/mol
reaction energy: -15.8 ± 0.5 kcal/mol

reactant: CN1CCC1SN
product: C/N=C/C[CH-][SH+]N
barrier: 73.2 ± 0.5 kcal/mol
reaction energy: 37.7 ± 0.5 kcal/mol

reactant: C/C(CN)=N/O.C=C(O)/N=C/C
product: C=C(CN)[N-]O.CC=[N+]=C(C)O
barrier: 46.5 ± 2.2 kcal/mol
reaction energy: 37.3 ± 2.2 kcal/mol

reactant: O=NC1=CNCSC1=O
product: C=S.N=CC(=C=O)N=O
barrier: 52.9 ± 0.6 kcal/mol
reaction energy: 50.0 ± 0.6 kcal/mol

reactant: O=NC1=CNCSC1=O
product: O=C1SCN=C/C1=N\O
barrier: 56.8 ± 0.6 kcal/mol
reaction energy: -8.1 ± 0.6 kcal/mol

reactant: O=NC1=CNCSC1=O
product: C=N/C=C(/N=O)C(O)=S
barrier: 57.6 ± 0.7 kcal/mol
reaction energy: 25.2 ± 0.6 kcal/mol

reactant: O=NC1=CNCSC1=O
product: O=C=C(/C=N\CS)N=O
barrier: 58.6 ± 0.6 kcal/mol
reaction energy: 28.1 ± 0.6 kcal/mol

reactant: O=NC1=CNCSC1=O
product: C=N/C=C(/N=O)C(=O)S
barrier: 59.0 ± 0.7 kcal/mol
reaction energy: 24.4 ± 0.6 kcal/mol

reactant: O=NC1=CNCSC1=O
product: O=C=C(CNC=S)N=O
barrier: 73.0 ± 0.7 kcal/mol
reaction energy: 9.2 ± 0.6 kcal/mol

reactant: CC1C[SiH2]/C(=N\O)N1C
product: CC(C[SiH2]O)N(C)C#N
barrier: 27.4 ± 0.6 kcal/mol
reaction energy: -53.9 ± 0.6 kcal/mol

reactant: CC1C[SiH2]/C(=N\O)N1C
product: C=CC[SiH2]/C(=N/C)NO
barrier: 66.1 ± 0.6 kcal/mol
reaction energy: 25.1 ± 0.6 kcal/mol

reactant: CC1C[SiH2]/C(=N\O)N1C
product: C[C@@H]1C[SiH2][C@H](N=O)N1C
barrier: 72.4 ± 0.6 kcal/mol
reaction energy: 24.1 ± 0.6 kcal/mol

reactant: CC1C[SiH2]/C(=N\O)N1C
product: C[C@@H]1C[SiH2][C@@H](N=O)N1C
barrier: 73.2 ± 0.6 kcal/mol
reaction energy: 24.9 ± 0.6 kcal/mol

reactant: CCN1COC(C)C1
product: C=C.CC1CNCO1
barrier: 71.9 ± 0.6 kcal/mol
reaction energy: 20.9 ± 0.6 kcal/mol

reactant: CCN1COC(C)C1
product: C/C=C/N(CC)CO
barrier: 81.5 ± 0.6 kcal/mol
reaction energy: 5.1 ± 0.6 kcal/mol

reactant: CCN1COC(C)C1
product: C/C=C\N(CC)CO
barrier: 83.6 ± 0.6 kcal/mol
reaction energy: 7.5 ± 0.6 kcal/mol